Computed reactions, easiest found (gas phase, no zero-point energy; relative to separate molecules; products apart, ions in contact; ±0.02 eV)

Reactions of CC(=O)OC=O.[CH2-][S+](C)C
* CC(=O)[O-].C[S+](C)CC=O, barrier -0.21 eV; ΔE -1.11 eV  (substitution at carbon)

* * *

Reactions of C[C@H]([C@@H](C)O)[C@H](O)S
* C[C@@H](O)[C@@H](C)C=S.O, barrier 1.49 eV; ΔE +0.62 eV  (loss of water)
* C[C@@H](O)[C@@H](C)C=O.S, barrier 1.92 eV; ΔE +0.50 eV  (loss of hydrogen sulfide)
* CCC(C)O.OC=S, barrier 3.36 eV; ΔE +0.55 eV